Computed activation energies (gas phase, electronic energies; closed-shell steps only; machine-learned potential, ±0.5 kcal/mol)

{"reactant": "C[C@@H](N)[C@@H](N)C#N", "reactions_kcal_mol": [{"product": "CC=N.N=C=CN", "barrier": 59.2}, {"product": "CC([NH3+])[C-](N)C#N", "barrier": 60.7, "type": "[1,3] hydrogen shift"}, {"product": "C[C@H]1NC(=N)[C@@H]1N", "barrier": 87.8}]}

* * *

{"reactant": "CCC(N)(F)C(C)(C)Cl", "reactions_kcal_mol": [{"product": "CCC(=N)C(C)(C)Cl.F", "barrier": 42.6, "type": "loss of hydrogen fluoride"}, {"product": "C/C=C(\\N)C(C)(C)Cl.F", "barrier": 43.0, "type": "loss of hydrogen fluoride"}, {"product": "C=C(C)C(N)(F)CC.Cl", "barrier": 50.2, "type": "loss of hydrogen chloride"}, {"product": "C/C=C(\\F)C(C)(C)Cl.N", "barrier": 83.9, "type": "loss of ammonia"}, {"product": "CC(C)Cl.CCC(=N)F", "barrier": 101.8}, {"product": "CC.CC(C)(Cl)C(=N)F", "barrier": 104.2, "type": "loss of ethane"}]}

* * *

{"reactant": "O=C(Cl)CCCF", "reactions_kcal_mol": [{"product": "Cl.O=C=CCCF", "barrier": 44.0, "type": "loss of hydrogen chloride"}, {"product": "C=CCC(=O)Cl.F", "barrier": 64.0, "type": "loss of hydrogen fluoride"}, {"product": "Cl.O=C1CCC1F", "barrier": 71.5, "type": "loss of hydrogen chloride"}, {"product": "O=C(F)CCCCl", "barrier": 74.4}, {"product": "FC1(Cl)CCCO1", "barrier": 79.6}, {"product": "O/C(Cl)=C\\CCF", "barrier": 81.0, "type": "[1,3] hydrogen shift"}]}